Easiest reactions found, calculated (gas phase, no zero-point energy; reactants and products apart)

From CCO.O=C(O)CC1=CC1

| product | barrier (kJ/mol) | reaction energy (kJ/mol) | kind |
|---|---|---|---|
| CCOC1(CC(=O)O)CC1 | 171 ± 2 | -176 ± 2 | addition |

From C1=C(Cc2ccccc2)C1.C=[O+][O-]

| product | barrier (kJ/mol) | reaction energy (kJ/mol) | kind |
|---|---|---|---|
| c1ccc(C[C@]23C[C@H]2COO3)cc1 | -14 ± 2 | -377 ± 2 | [3+2] cycloaddition |
| C=O.c1ccc(C[C@]23C[C@H]2O3)cc1 | 44 ± 2 | -332 ± 2 |  |

From Nc1ccc(C2=CC2)cc1.O=CO

| product | barrier (kJ/mol) | reaction energy (kJ/mol) | kind |
|---|---|---|---|
| Nc1ccc(C2(OC=O)CC2)cc1 | 91 ± 4 | -144 ± 4 | addition |
| NC1=C[C@H](OC=O)[C@@H](C2=CC2)C=C1 | 224 ± 4 | 96 ± 4 | addition |

From CC(C)(C)C1=CC1.O=CO

| product | barrier (kJ/mol) | reaction energy (kJ/mol) | kind |
|---|---|---|---|
| CC(C)(C)C1(OC=O)CC1 | 95 ± 2 | -150 ± 2 | addition |
| CC(C)(C)C1=CC1C(O)O | 147 ± 2 | -17 ± 2 | addition |
| CC(C)(C)[C@]1(O)C[C@H]1C=O | 184 ± 2 | -123 ± 2 |  |
| CC(C)(C)[C@H]1C[C@@H]1OC=O | 205 ± 2 | -153 ± 2 | addition |

From O=CO.OCCC1=CC1

| product | barrier (kJ/mol) | reaction energy (kJ/mol) | kind |
|---|---|---|---|
| O=COC1(CCO)CC1 | 98 ± 2 | -159 ± 2 | addition |
| O=CO[C@H]1C[C@@H]1CCO | 125 ± 2 | -153 ± 2 | addition |
| OC(O)OCCC1=CC1 | 165 ± 2 | -7 ± 2 | addition |
| OCCC1(OCO)C=C1 | 194 ± 2 | 35 ± 2 | addition |
| O=C[C@]1(CCO)C[C@@H]1O | 202 ± 2 | -132 ± 2 |  |

From COCC1=CC1.O=CO

| product | barrier (kJ/mol) | reaction energy (kJ/mol) | kind |
|---|---|---|---|
| COCC1(OC=O)CC1 | 98 ± 2 | -166 ± 2 | addition |
| COC[C@H]1C[C@@H]1OC=O | 113 ± 2 | -162 ± 2 | addition |
| CO/C=C1\CC1C(O)O | 152 ± 2 | -87 ± 2 | addition |
| COCC1=CC1C(O)O | 158 ± 2 | -15 ± 2 | addition |
| COCC1=CC1OCO | 189 ± 2 | 26 ± 2 | addition |

From O=C(O)CC1=CC1.O=CO

| product | barrier (kJ/mol) | reaction energy (kJ/mol) | kind |
|---|---|---|---|
| O=COC(O)(O)CC1=CC1 | 58 ± 2 | 10 ± 2 | addition |
| O=CO[C@H]1C[C@@H]1CC(=O)O | 107 ± 2 | -159 ± 2 | addition |
| O=C(O)CC1=CC1C(O)O | 156 ± 2 | -29 ± 2 | addition |
| O=C(O)CC1(C(O)O)C=C1 | 179 ± 2 | -12 ± 2 | addition |
| O.O=COC(=O)CC1=CC1 | 183 ± 2 | 55 ± 2 |  |
| O=C(O)CC1(OCO)C=C1 | 195 ± 2 | 21 ± 2 | addition |
| O=C(O)CC1=CC1OCO | 199 ± 2 | 19 ± 2 | addition |

From FCC1=CC1.O=CO

| product | barrier (kJ/mol) | reaction energy (kJ/mol) | kind |
|---|---|---|---|
| O=COC1(CF)CC1 | 107 ± 2 | -168 ± 2 | addition |
| OC(O)C1C/C1=C\F | 156 ± 2 | -69 ± 2 | addition |
| OC(O)C1C=C1CF | 159 ± 2 | -12 ± 2 | addition |
| C=C1C[C@H]1O[C@H](O)F | 197 ± 2 | -70 ± 2 |  |
| OCOC1C=C1CF | 198 ± 2 | 24 ± 2 | addition |
| OCOC1C/C1=C\F | 231 ± 2 | -13 ± 2 | addition |